Computed reactant, transition state and product (gas phase, no zero-point energy; from a machine-learned potential, ±0.05 eV)

C=CC1(C)CC1=C=O → C=C1C(=O)CC=C1C ([3,3] sigmatropic shift)

Start (Å)
C 0.994 -1.954 0.364
C -0.017 -1.180 0.752
C -0.339 0.161 0.192
C -0.603 1.238 1.218
C -1.136 0.204 -1.096
C 0.298 0.567 -1.083
C 1.376 0.851 -1.723
O 2.360 1.132 -2.291
H 1.155 -2.925 0.810
H 1.680 -1.631 -0.408
H -0.682 -1.518 1.539
H -1.405 0.932 1.891
H -0.891 2.167 0.730
H 0.289 1.423 1.815
H -1.850 1.009 -1.217
H -1.400 -0.743 -1.548

Saddle point (Å), 1.46 eV above the start
C 0.876 -2.101 0.158
C 0.313 -1.128 0.920
C -0.026 0.166 0.444
C -0.705 1.157 1.347
C -1.068 0.358 -1.583
C 0.219 0.502 -0.960
C 1.365 0.923 -1.466
O 2.366 1.333 -1.886
H 1.131 -3.060 0.583
H 1.071 -1.941 -0.893
H 0.088 -1.341 1.959
H -1.602 0.747 1.811
H -0.983 2.055 0.800
H -0.026 1.448 2.154
H -1.586 1.174 -2.070
H -1.605 -0.555 -1.378

Product (Å), -1.97 eV from the start
C 1.655 -1.153 -0.135
C 0.725 -0.823 0.996
C -0.282 -0.009 0.629
C -1.378 0.514 1.492
C -0.951 1.094 -1.552
C -0.169 0.319 -0.790
C 1.047 -0.389 -1.305
O 1.468 -0.359 -2.436
H 2.681 -0.820 0.034
H 1.697 -2.218 -0.369
H 0.859 -1.204 1.999
H -2.348 0.168 1.133
H -1.395 1.604 1.471
H -1.255 0.190 2.524
H -0.709 1.228 -2.597
H -1.821 1.596 -1.152

Changing bonds at start, saddle and product (Å; atoms numbered as listed): C3-C5 1.52, 2.29, 2.53; C1-C7 3.52, 3.47, 1.52